Computed reactions and their energies (electronic energies, gas phase; products apart; machine-learned potential, ±0.7 kcal/mol)

reactant: C=C=C(/C=N/CNN=C)OC
product: C=C=C(OC)C(CN=N)N=C
reaction energy: 5.7 kcal/mol

reactant: C=C=C(/C=N/CNN=C)OC
product: C=NNC/N=C/C#CC.C=O
reaction energy: 10.8 kcal/mol


reactant: O=C/C(S)=N/CC(O)CCl
product: O[C@H](CCl)CN1C(=S)[C@H]1O
reaction energy: 28.5 kcal/mol

reactant: O=C/C(S)=N/CC(O)CCl
product: O=C[C@]1(S)NC[C@@H](CCl)O1
reaction energy: 2.1 kcal/mol

reactant: O=C/C(S)=N/CC(O)CCl
product: C=NC(S)C=O.O=CCCl
reaction energy: 32.5 kcal/mol

reactant: O=C/C(S)=N/CC(O)CCl
product: C=NC(S)C=O.O/C=C\Cl
reaction energy: 36.5 kcal/mol

reactant: O=C/C(S)=N/CC(O)CCl
product: C=C(O)C/N=C(\S)C=O.Cl
reaction energy: 19.0 kcal/mol

reactant: O=C/C(S)=N/CC(O)CCl
product: O.O=C/C(S)=N/C/C=C\Cl
reaction energy: 17.3 kcal/mol

reactant: O=C/C(S)=N/CC(O)CCl
product: O.O=C/C(S)=N/C/C=C/Cl
reaction energy: 17.5 kcal/mol

reactant: O=C/C(S)=N/CC(O)CCl
product: C/N=C(\S)C=O.O=CCCl
reaction energy: 20.4 kcal/mol

reactant: O=C/C(S)=N/CC(O)CCl
product: CCl.O=CC/N=C(\S)C=O
reaction energy: 19.6 kcal/mol